Loss of ethane: 12 computed examples (gas phase, no zero-point energy; products apart; closed-shell steps only; from a machine-learned potential)

(barrier, reaction energy; kcal/mol)
CCC(C)(O)/C(C=O)=C(/C)O | CC.CC(=O)/C(C=O)=C(\C)O | 61 ± 1 | -1 ± 1
CCO/C(C)=N\CO | CC.CC(=O)/N=C\O | 63 ± 1 | -13 ± 1
CCC(O)(S)C(C)(C)C | CC.CC(C)(C)C(O)=S | 82 ± 2 | +5 ± 1
CCC(O)(S)C(C)(C)C | CC.CC(C)(C)C(=O)S | 84 ± 1 | +3 ± 1
CCOC/C(Cl)=C(\C)BS | C/C(BS)=C(/Cl)C=O.CC | 86 ± 1 | +4 ± 1
CCC(N)(CO)NC=O | CC.N/C(CO)=N/C=O | 90 ± 1 | +17 ± 1
CCO[C@@H](C)[C@H](F)[C@H](C)N | CC.C[C@H](N)[C@](C)(F)C=O | 100 ± 1 | +4 ± 1
CCSCC(C)(N)CC | CC.CCS/C=C(\C)N | 102 ± 1 | +17 ± 1
C=CC(C=C)C(C)(CC)OC | C=CC(C=C)=C(C)OC.CC | 104 ± 1 | +15 ± 1
CC[C@@]1([C@@H](O)F)N[C@@H]1C | CC.C[C@H]1N=C1[C@@H](O)F | 109 ± 1 | +35 ± 1
CCC(CC)C(C)CO | CC.CC/C=C(/C)CO | 112 ± 1 | +20 ± 1
C=CC(C=C)C(C)(CC)OC | C=CC(C=C)C(=C)OC.CC | 113 ± 1 | +19 ± 1